Easiest reactions found, calculated (gas phase, electronic energies; reactants and products apart; closed-shell steps only; machine-learned potential)

# O/C(F)=C/[SiH]1CNSC1
1. F.O=C=C[SiH]1CNSC1; Ea = 188 ± 3 kJ/mol   reaction energy 4 ± 3 kJ/mol  (loss of hydrogen fluoride)
2. O=C(F)C[SiH]1CNSC1; Ea = 238 ± 3 kJ/mol   reaction energy -92 ± 3 kJ/mol  ([1,3] hydrogen shift)
3. NC[SiH](C=S)/C=C(/O)F; Ea = 252 ± 3 kJ/mol   reaction energy 41 ± 3 kJ/mol

* * *

# C1NO[SiH2]1.C=NC1NN1
1. C=NC1NN[SiH2]CNO1; Ea = 74 ± 3 kJ/mol   reaction energy -156 ± 3 kJ/mol

* * *

# C#CCOCC.NN1PC1F
1. CCOC/C=C/P1C(F)N1N; Ea = 132 ± 3 kJ/mol   reaction energy -186 ± 3 kJ/mol  (addition)

* * *

# CCC/C(C)=N/C1CP1
1. C=C(CCC)/N=C/CP; Ea = 180 ± 3 kJ/mol   reaction energy 9 ± 3 kJ/mol
2. CCC/C(C)=N/C=C\P; Ea = 194 ± 9 kJ/mol   reaction energy 2 ± 3 kJ/mol
3. CCC/C(C)=N/C=C/P; Ea = 194 ± 9 kJ/mol   reaction energy 4 ± 3 kJ/mol
4. CCC/C(C)=N/CC=P; Ea = 229 ± 3 kJ/mol   reaction energy 25 ± 3 kJ/mol
5. C=CP/N=C(\C)CCC; Ea = 290 ± 9 kJ/mol   reaction energy -23 ± 3 kJ/mol

* * *

# CCONC(F)=S
1. CCO/N=C(\F)S; Ea = 157 ± 2 kJ/mol   reaction energy 20 ± 2 kJ/mol  ([1,3] hydrogen shift)
2. CC=O.N=C(F)S; Ea = 165 ± 2 kJ/mol   reaction energy -100 ± 2 kJ/mol  (loss of acetaldehyde)
3. CCON=C=S.F; Ea = 192 ± 2 kJ/mol   reaction energy 55 ± 2 kJ/mol  (loss of hydrogen fluoride)
4. CCOC1(F)NS1; Ea = 228 ± 9 kJ/mol   reaction energy -49 ± 2 kJ/mol
5. C=C.ONC(F)=S; Ea = 253 ± 2 kJ/mol   reaction energy 76 ± 2 kJ/mol  (loss of ethylene)

* * *

# CC(F)CC=N.O=NC=C1CC1
1. C[C@@H](F)C[C@H]1NC2(C=NO1)CC2; Ea = 37 ± 9 kJ/mol   reaction energy -223 ± 9 kJ/mol  ([4+2] cycloaddition)
2. CC(F)CC(=N)O/N=C\C1CC1; Ea = 147 ± 9 kJ/mol   reaction energy -224 ± 9 kJ/mol  (addition)
3. N=CC[C@@H](F)C[C@@H](N=O)C1CC1; Ea = 425 ± 9 kJ/mol   reaction energy -124 ± 9 kJ/mol  (addition)

* * *

# CNC(=S)C=O.Cl[C@@H]1CO[C@@H]1Br
1. CN(C(=S)C=O)[C@H](Br)[C@H](Cl)CO; Ea = 268 ± 4 kJ/mol   reaction energy -90 ± 4 kJ/mol
2. CN/C(=C\O)S[C@]1(Br)OC[C@H]1Cl; Ea = 323 ± 4 kJ/mol   reaction energy 10 ± 4 kJ/mol  (addition)
3. CN[C][C@H](O)S[C@@]1(Cl)CO[C@@H]1Br; Ea = 328 ± 4 kJ/mol   reaction energy 141 ± 4 kJ/mol
4. CN/C(=C\O)S[C@H]1O[C@H](Br)[C@@H]1Cl; Ea = 350 ± 4 kJ/mol   reaction energy -4 ± 4 kJ/mol  (addition)

* * *

# CCOC(=O)C(CC)C(C)C
1. C=C.CCC(C(=O)O)C(C)C; Ea = 230 ± 2 kJ/mol   reaction energy 79 ± 2 kJ/mol  (loss of ethylene)
2. CCC(=C=O)C(C)C.CCO; Ea = 356 ± 2 kJ/mol   reaction energy 176 ± 2 kJ/mol  (loss of ethanol)
3. CC=O.CCC([C]O)C(C)C; Ea = 446 ± 2 kJ/mol   reaction energy 359 ± 2 kJ/mol  (loss of acetaldehyde)